Computed reactions, easiest found (electronic energies, gas phase; reactants and products apart; ±2 kJ/mol)

**Cl/C=C\CCl.F**

| product | barrier (kJ/mol) | reaction energy (kJ/mol) | kind |
|---|---|---|---|
| Cl.FC/C=C\Cl | 199 | 28 |  |
| FC(CCl)CCl | 212 | -60 | addition |
| FC(Cl)CCCl | 212 | -67 | addition |

**F.S/C=C/CCl**

| product | barrier (kJ/mol) | reaction energy (kJ/mol) | kind |
|---|---|---|---|
| FC(S)CCCl | 188 | -59 | addition |
| FC(CS)CCl | 205 | -59 | addition |

**ClC/C=C/C1CC1.F**

| product | barrier (kJ/mol) | reaction energy (kJ/mol) | kind |
|---|---|---|---|
| FC(CCCl)C1CC1 | 184 | -56 | addition |
| FC(CCl)CC1CC1 | 206 | -56 | addition |

**ClC/C=C\C1CC1.F**

| product | barrier (kJ/mol) | reaction energy (kJ/mol) | kind |
|---|---|---|---|
| FC(CCCl)C1CC1 | 191 | -61 | addition |
| FC(CCl)CC1CC1 | 204 | -61 | addition |

**CP(C)/C=C/CCl.F**

| product | barrier (kJ/mol) | reaction energy (kJ/mol) | kind |
|---|---|---|---|
| CP(C)CC(F)CCl | 189 | -59 | addition |
| CP(C)C(F)CCCl | 196 | -53 | addition |
| C=CCCl.CP(C)F | 253 | -48 |  |
| C.CP(F)/C=C/CCl | 269 | -60 |  |
| CPC.F/C=C/CCl | 385 | 75 |  |

**F.FC(F)(F)/C=C/CCl**

| product | barrier (kJ/mol) | reaction energy (kJ/mol) | kind |
|---|---|---|---|
| FC(CCl)CC(F)(F)F | 198 | -65 | addition |
| Cl.FC/C=C/C(F)(F)F | 221 | 28 |  |